Lowest calculated barriers found (electronic energies, gas phase; products apart, ions in contact)

# C=C(C)O[C@@H](C)[C@@H](C)CC

| product | barrier (kJ/mol) | reaction energy (kJ/mol) |
|---|---|---|
| C=CC(C)CC.CC(C)=O | 208 ± 2 | 26 ± 2 |

---

# C=C1C[C@@H]2CCCC[C@]2(Cl)C1

| product | barrier (kJ/mol) | reaction energy (kJ/mol) |
|---|---|---|
| C=C1CC2=C(CCCC2)C1.Cl | 221 ± 3 | 72 ± 3 |
| C=CCCC1(Cl)CCC(=C)C1 | 397 ± 9 | 94 ± 3 |
| C=C1C/C=C/CCCC(Cl)C1 | 457 ± 9 | 124 ± 3 |
| C=C1/C=C/CCCCC(Cl)C1 | 536 ± 3 | 134 ± 3 |

---

# O=C([O-])CCBr

| product | barrier (kJ/mol) | reaction energy (kJ/mol) |
|---|---|---|
| O=C1CCO1.[Br-] | 51 ± 2 | -16 ± 2 |
| C=C.O=C=O.[Br-] | 66 ± 2 | -42 ± 2 |
| C=CC(=O)O.[Br-] | 198 ± 2 | -22 ± 2 |